Calculated reactions and barriers (gas phase, no zero-point energy; reactants and products apart; machine-learned potential)

N/[C:1](Br)=C(/Cl)[OH:2].O[C:3]1=[C:4](Br)CO1 → N[C@@:1](Br)(C(Cl)=[O:2])[C@:3]1(O)OC[C@H:4]1Br (addition): broken O2–H5; formed C1–C3, H5–C4; reaction energy -52 ± 1 kcal/mol   barrier 7 ± 1 kcal/mol

Br[C:3]1=C([OH:2])OC1.N/C(Br)=C(/Cl)[OH:1] → Br[CH:3]1COC1=[O:2].N/C(Br)=C(/Cl)[OH:1] (exchange): broken O1–H4, O2–H5; formed O1–H5, H4–C3; reaction energy -32 ± 1 kcal/mol   barrier 15 ± 1 kcal/mol

Br[C:4]1=C([OH:3])OC1.O/[C:2](Cl)=C(/Br)[NH2:1] → O[C@@:2](Cl)([C-](Br)[NH3+:1])[C@@:4]1(Br)COC1=[O:3] (addition): broken O3–H5; formed N1–H5, C2–C4; reaction energy -11 ± 1 kcal/mol   barrier 17 ± 1 kcal/mol

O/[C:2](Cl)=C(/Br)[NH2:1].O[C:3]1=[C:4](Br)CO1 → O[C@@:2](Cl)(C(Br)=[NH:1])[C@@:4]1(Br)CO[C@@H:3]1O (addition): broken N1–H5; formed C2–C4, H5–C3; reaction energy -36 ± 1 kcal/mol   barrier 35 ± 1 kcal/mol


O=C1[N:1]2CS[C:2]12O → [O-]C1=[N:1]C[S+]=[C:2]1O (ring opening): broken N1–C2; reaction energy -25 ± 1 kcal/mol   barrier 1 ± 1 kcal/mol

O=[C:1]1[N:2]2CS[C:3]12O → O[C:3]1=[N:2]CS1.[O+]#[C-:1] (retro-[2+1] cycloaddition): broken C1–N2, C1–C3; reaction energy -35 ± 1 kcal/mol   barrier 21 ± 1 kcal/mol

O=C1N2C[S:1][C:2]12[OH:3] → O=C1N(C[SH:1])[C:2]1=[O:3] (rearrangement): broken S1–C2, O3–H4; formed S1–H4; reaction energy -18 ± 1 kcal/mol   barrier 37 ± 1 kcal/mol


C1C2CN1[CH:2]([CH3:1])[S:3]C2 → C1C(C[SH:3])CN1[CH:2]=[CH2:1] (rearrangement): broken C1–H4, C2–S3; formed S3–H4; reaction energy 11 ± 1 kcal/mol   barrier 41 ± 1 kcal/mol

CC1SC[CH:1]2[CH2:2][N:3]1[CH2:4]2 → CC(SC[CH:1]=[CH2:2])[N:3]=[CH2:4] (rearrangement): broken C1–C4, C2–N3; reaction energy 4 ± 1 kcal/mol   barrier 60 ± 2 kcal/mol


C=C(C)/C(=N/[OH:3])[CH2:1][OH:2] → C=C(C)C(N=[O:3])=[CH2:1].[OH2:2] (loss of water): broken C1–O2, O3–H4; formed O2–H4; reaction energy 28 ± 1 kcal/mol   barrier 50 ± 1 kcal/mol

C=C(C)/C(CO)=[N:1]/[OH:2] → C=C(C)/C(CO)=[NH+:1]/[O-:2] ([1,2] hydrogen shift): broken O2–H3; formed N1–H3; reaction energy 8 ± 1 kcal/mol   barrier 56 ± 1 kcal/mol

CC(=[CH2:1])/[C:2](=N/O)[CH2:3][OH:4] → CC([CH3:1])=[C:2]=NO.[CH2:3]=[O:4] (loss of formaldehyde): broken C2–C3, O4–H5; formed C1–H5; reaction energy 37 ± 1 kcal/mol   barrier 59 ± 1 kcal/mol

C[C:2](/C(C[OH:3])=N/O)=[CH2:1] → C[CH:2]1/C(=N/O)C[O:3][CH2:1]1 (rearrangement): broken O3–H4; formed C1–O3, C2–H4; reaction energy -6 ± 1 kcal/mol   barrier 72 ± 1 kcal/mol